[1,5] shift of a group: 6 computed examples (electronic energies, gas phase; closed-shell steps only; machine-learned potential)

(reaction energy, barrier; kJ/mol)
C/C=C(\N)C(O)=C=C1CC1 → CC1CCC#CC(O)=C1N: -47 ± 3, 169 ± 9
CC1(/C=C(/S)C=O)CC1 → CC1=CC(S)=COCC1: -42 ± 3, 202 ± 9
C#C/C(Cl)=N\C(F)=S → FC=C=C(Cl)N=C=S: -28 ± 2, 215 ± 2
CC(=S)C#CN1SCC1O → CC1=C=C=NSCC(O)S1: -56 ± 3, 226 ± 9
CB(CO)N/N=C(/F)C#N → CB(CO)N=C=C(F)N=N: +177 ± 3, 238 ± 3
O=C(Br)C#CC1CC1 → BrC1=C=C=CCCO1: +147 ± 2, 302 ± 9